Calculated reaction energies (gas phase, electronic energies; reactants and products apart; ±0.7 kcal/mol)

Start: C#CC/C(=N\C)C(N)OCC
- C=N[C@]1([C@@H](N)OCC)CC1=C: energy change +7 kcal/mol
- C#CC[C@]1(NC)N[C@@H]1OCC: energy change +16 kcal/mol

Start: CNC#CN=O.N/C(O)=C\P
- CNC(=C=NO)C(P)C(N)=O: energy change -61 kcal/mol
- CN/C(=C\N=O)C(N)(O)C=P: energy change -43 kcal/mol

Start: CC(C)(CN)OC=O
- C=C(C)CN.O=CO: energy change +18 kcal/mol
- CC(C)=CN.O=CO: energy change +13 kcal/mol
- CC(C)(O)CNC=O: energy change -7 kcal/mol
- CC(C)(O)CN.[C-]#[O+]: energy change +8 kcal/mol
- C=N.CC(C)OC=O: energy change +23 kcal/mol

Start: O=C=NCC1CO1.[CH2-][S+](C)C
- C=NCC1CO1.CSC.[C-]#[O+]: energy change -26 kcal/mol